Easiest reactions found, calculated (gas phase, no zero-point energy; relative to separate molecules; from a machine-learned potential, ±4 kJ/mol)

reaction, barrier, reaction energy (kJ/mol)
C=CC(=C)C.CCc1ccc[nH]1 >> CCC1=C[C@H]2CC(C)=CC[C@H]2N1  138  -78
C=CC(=C)C.CCc1ccc[nH]1 >> C=CC(C)Cn1cccc1CC  312  -64